Computed reactions, easiest found (gas phase, no zero-point energy; products apart; machine-learned potential, ±2 kJ/mol)

From S=C1CCC(Cl)(Cl)O1
* O=C(Cl)CCC(=S)Cl, barrier 182 kJ/mol, ΔE = -15 kJ/mol
* Cl.S=C1CC=C(Cl)O1, barrier 198 kJ/mol, ΔE = 75 kJ/mol
* SC1=CCC(Cl)(Cl)O1, barrier 271 kJ/mol, ΔE = 52 kJ/mol
* C=C(Cl)Cl.O=C1CS1, barrier 274 kJ/mol, ΔE = 170 kJ/mol